Calculated reactions, lowest barriers found (electronic energies, gas phase; products apart; ±0.6 kcal/mol)

reactant: CSN(CN)C(C)=O
product: C=N.CS/N=C(/C)O
barrier: 41.6 kcal/mol
reaction energy: +30.7 kcal/mol

reactant: CSN(CN)C(C)=O
product: C/C(O)=N\CN.C=S
barrier: 46.8 kcal/mol
reaction energy: +30.9 kcal/mol

reactant: CSN(CN)C(C)=O
product: C/C(O)=N/CN.C=S
barrier: 61.0 kcal/mol
reaction energy: +28.4 kcal/mol

reactant: CSN(CN)C(C)=O
product: C=N.CSNC(C)=O
barrier: 62.8 kcal/mol
reaction energy: +21.9 kcal/mol

reactant: CSN(CN)C(C)=O
product: C=C(O)N(CN)SC
barrier: 71.1 kcal/mol
reaction energy: +24.6 kcal/mol

reactant: CSN(CN)C(C)=O
product: C=S.CC(=O)NCN
barrier: 72.0 kcal/mol
reaction energy: +16.5 kcal/mol

reactant: CSN(CN)C(C)=O
product: CC=O.CS/N=C\N
barrier: 78.7 kcal/mol
reaction energy: +24.3 kcal/mol

reactant: CC[C@@H](C)[C@@H](C)Cl
product: C=CC(C)CC.Cl
barrier: 53.8 kcal/mol
reaction energy: +21.2 kcal/mol

reactant: CC[C@@H](C)[C@@H](C)Cl
product: C/C=C(/C)CC.Cl
barrier: 55.6 kcal/mol
reaction energy: +18.8 kcal/mol

reactant: CCC1(Cl)C(=O)/C1=C/O
product: CCC1=C(C=O)C1=O.Cl
barrier: 22.9 kcal/mol
reaction energy: +6.9 kcal/mol